Retro-[2+2] cycloaddition, calculated barrier and reaction energy (gas phase, electronic energies; products apart; closed-shell steps only)

barrier, reaction energy in kcal/mol
O=C1NCC1=C=S>>C=C=C=S.N=C=O  53.7 ± 0.5  17.9 ± 0.5
CC1OC(=O)C1=S>>CC=C=S.O=C=O  48.1 ± 0.5  -14.0 ± 0.5
CC1(O)N=CS1>>C#N.CC(O)=S  43.8 ± 0.4  -2.0 ± 0.5
C[C@H]1O[C@@H](C)[C@@H]1Cl>>C/C=C/Cl.CC=O  64.7 ± 0.5  10.1 ± 0.5
O=C1NCC1=C=S>>C=N.O=C=C=C=S  46.9 ± 2.1  18.9 ± 0.5
FC1=NNN1>>N#CF.N=N  36.7 ± 2.0  4.9 ± 0.3